Calculated reactions, lowest barriers found (gas phase, no zero-point energy; reactants and products apart; closed-shell steps only)

CC(P)=C1CC1.NC=C=NCF
→ CC(PC(N)/C=N/CF)=C1CC1: barrier 0.75 ± 0.04 eV; energy change -1.66 ± 0.04 eV
→ CC(P)(/C(C=N)=N\CF)C1CC1: barrier 1.49 ± 0.04 eV; energy change -1.75 ± 0.04 eV
→ CC(P)C1(NC=C=NCF)CC1: barrier 3.03 ± 0.04 eV; energy change -1.10 ± 0.04 eV

CC1=C(C)N[SiH2]CC1
→ CC(=N)/C(C)=C\C[SiH3]: barrier 2.82 ± 0.03 eV; energy change 1.46 ± 0.02 eV
→ [CH2-]C1=C(C)CC[SiH2][NH2+]1: barrier 3.37 ± 0.02 eV; energy change 2.89 ± 0.02 eV
→ CC1=N[SiH2]CCC1C: barrier 3.39 ± 0.02 eV; energy change 0.02 ± 0.02 eV
→ C=[SiH]NC(C)C(=C)C: barrier 3.79 ± 0.02 eV; energy change 1.75 ± 0.02 eV
→ CC/C(C)=C(/C)N=[SiH2]: barrier 3.96 ± 0.02 eV; energy change 1.90 ± 0.02 eV

CC1(C)O/C1=C\O
→ CC1(C)[OH+]/C1=C\[O-]: barrier 1.60 ± 0.01 eV; energy change 1.55 ± 0.01 eV
→ C=C(C)/C(O)=C/O: barrier 2.03 ± 0.01 eV; energy change -1.02 ± 0.01 eV

CC(N)(CO)SCO
→ CC(=N)CO.OCS: barrier 1.90 ± 0.02 eV; energy change 0.83 ± 0.02 eV
→ C=O.CC(N)(S)CO: barrier 2.65 ± 0.03 eV; energy change 0.93 ± 0.03 eV
→ CC([S-])(CO)[NH2+]CO: barrier 2.97 ± 0.02 eV; energy change 0.95 ± 0.02 eV
→ C=O.CC(N)SCO: barrier 4.29 ± 0.02 eV; energy change 1.02 ± 0.02 eV

N/C=N\CC(N)N
→ N.N=CC/N=C\N: barrier 2.51 ± 0.02 eV; energy change 0.59 ± 0.02 eV
→ N[C@H]1NC[C@H](N)N1: barrier 2.62 ± 0.02 eV; energy change 0.08 ± 0.02 eV
→ C=NCN.N=CN: barrier 2.72 ± 0.02 eV; energy change 1.04 ± 0.02 eV
→ N=C/N=C\C(N)N.[H][H]: barrier 2.97 ± 0.02 eV; energy change 1.70 ± 0.02 eV
→ N.[C-]#[N+]CC(N)N: barrier 3.75 ± 0.02 eV; energy change 0.99 ± 0.02 eV

CP1CC=CCS1
→ CP1(=S)CC=CC1: barrier 2.20 ± 0.09 eV; energy change -0.80 ± 0.02 eV
→ C=CCCSP=C: barrier 2.28 ± 0.02 eV; energy change 1.03 ± 0.02 eV
→ C=CC(C)CP=S: barrier 2.61 ± 0.02 eV; energy change 0.57 ± 0.02 eV
→ C/P=C/C=C\CS: barrier 2.81 ± 0.02 eV; energy change 1.30 ± 0.02 eV
→ C=C/C=C\P(C)S: barrier 2.88 ± 0.09 eV; energy change 0.61 ± 0.02 eV
→ C=C/C=C/SPC: barrier 2.93 ± 0.09 eV; energy change 0.83 ± 0.02 eV

C#CC#CON1CC1=O
→ C#CC(=C=O)CN=C=O: barrier 0.19 ± 0.03 eV; energy change -4.83 ± 0.03 eV

Cl[C@H]1NC[C@H]1Br.O=C=CN1CS1
→ O=C1NC[C@@H](Br)[C@@H](Cl)[C@@H]1N1CS1: barrier 1.50 ± 0.09 eV; energy change -3.18 ± 0.04 eV

C[C@H](C#C[C@@]1(N)NCS1)CF
→ CC(C#C/C(N)=[NH+]/C[S-])CF: barrier 0.89 ± 0.03 eV; energy change -0.05 ± 0.03 eV
→ C=[NH+][C@@](N)([S-])C#C[C@@H](C)CF: barrier 1.46 ± 0.03 eV; energy change 0.85 ± 0.03 eV
→ C=N.CC(C#CC(N)=S)CF: barrier 1.62 ± 0.03 eV; energy change 0.14 ± 0.03 eV
→ CC(C=C=C(N)NC=S)CF: barrier 2.18 ± 0.03 eV; energy change -0.73 ± 0.04 eV

C=C(O)/C(O)=N\C(F)=C=CCl
→ OC1=C(O)N=C(F)/C(=C\Cl)C1: barrier 0.70 ± 0.04 eV; energy change -1.63 ± 0.03 eV
→ C=C1OC(F)(/C=C/Cl)N=C1O: barrier 0.78 ± 0.03 eV; energy change -1.80 ± 0.03 eV
→ C=C1OC1(O)/N=C(F)\C=C\Cl: barrier 1.11 ± 0.03 eV; energy change 0.07 ± 0.03 eV
→ O/C(CF)=C(\O)N=C=C=CCl: barrier 2.49 ± 0.04 eV; energy change 0.36 ± 0.03 eV

C=CC(P)CS
→ C/C=C/P.C=S: barrier 1.83 ± 0.02 eV; energy change 1.12 ± 0.02 eV
→ PC/C=C\CS: barrier 2.21 ± 0.02 eV; energy change -0.03 ± 0.02 eV
→ C[C@H]1P[C@@H]1CS: barrier 2.60 ± 0.09 eV; energy change -0.26 ± 0.02 eV
→ C=CC=P.CS: barrier 3.11 ± 0.09 eV; energy change 0.81 ± 0.02 eV
→ C=CCP.C=S: barrier 3.51 ± 0.02 eV; energy change 1.17 ± 0.02 eV

C#CN([O-])S[NH+]=O.NC/N=C(/S)Cl
→ NCN(/C=C/N=O)C(=S)Cl.O=[NH+][S-]: barrier 0.96 ± 0.05 eV; energy change -2.66 ± 0.04 eV